Calculated start, saddle point and product (gas phase, no zero-point energy; ±0.7 kcal/mol)

OC1=C(F)N(C=S)C=C=N1 → C#C/N=C(O)\C(F)=N\C=S (ring opening)

Start (Å)
O 2.60 1.09 0.45
C 1.31 0.92 0.14
C 0.65 -0.26 0.33
F 1.27 -1.28 0.91
N -0.69 -0.43 -0.05
C -1.59 -1.31 0.51
S -1.37 -2.38 1.71
C -1.07 0.49 -1.04
C -0.44 1.68 -0.92
N 0.57 2.02 -0.19
H 2.98 0.25 0.73
H -2.55 -1.21 0.01
H -1.80 0.19 -1.78

Saddle point (Å), 21.3 kcal/mol above the start
O 2.54 1.10 0.57
C 1.32 0.93 0.04
C 0.55 -0.20 0.48
F 1.00 -0.75 1.61
N -0.63 -0.50 0.04
C -1.43 -1.53 0.47
S -0.97 -3.07 0.69
C -1.20 0.73 -1.21
C -0.35 1.68 -1.27
N 0.81 1.92 -0.63
H 2.76 0.35 1.13
H -2.47 -1.22 0.54
H -2.07 0.31 -1.66

Product (Å), -15.3 kcal/mol from the start
O 2.35 1.28 0.64
C 1.18 0.92 0.10
C 0.51 -0.25 0.74
F 1.23 -0.75 1.77
N -0.59 -0.72 0.40
C -1.20 -1.83 0.95
S -0.74 -3.36 0.68
C -1.40 1.27 -2.20
C -0.40 1.34 -1.52
N 0.74 1.59 -0.88
H 2.57 0.69 1.36
H -2.09 -1.58 1.53
H -2.29 1.15 -2.77

Changing bonds at start, saddle and product (Å; atoms numbered as listed): N5-C8 1.40, 1.84, 3.37


C=C(C)[C@@](C)(CF)[Si@@H](C)N → C=[SiH]N.CC(C)=C(C)CF

Start (Å)
C -1.00 2.12 0.47
C -0.00 1.32 0.04
C 0.82 1.72 -1.15
C 0.33 -0.00 0.70
C 1.85 -0.20 0.82
C -0.22 -0.11 2.11
F -1.61 -0.29 2.12
Si -0.39 -1.45 -0.31
C -2.10 -1.12 -0.96
N 0.62 -1.72 -1.68
H -1.21 3.04 -0.05
H -1.63 1.86 1.30
H 0.39 2.60 -1.63
H 0.88 0.91 -1.88
H 1.84 1.97 -0.86
H 2.07 -1.18 1.27
H 2.29 0.57 1.46
H 2.34 -0.15 -0.14
H 0.20 -0.98 2.62
H -0.01 0.79 2.69
H -0.40 -2.60 0.63
H -2.77 -0.89 -0.14
H -2.09 -0.28 -1.65
H -2.49 -2.00 -1.48
H 1.57 -2.05 -1.56
H 0.22 -2.15 -2.49

Saddle point (Å), 59.7 kcal/mol above the start
C -1.33 1.66 0.03
C 0.05 1.22 0.02
C 0.92 1.69 -1.12
C 0.43 0.12 0.79
C 1.89 -0.30 0.83
C -0.21 -0.09 2.15
F -1.57 -0.35 2.10
Si -0.54 -1.54 -0.38
C -2.15 -1.15 -0.91
N 0.62 -1.73 -1.64
H -1.51 2.56 -0.54
H -1.80 1.69 1.00
H 0.48 2.55 -1.61
H 1.02 0.89 -1.86
H 1.92 1.95 -0.77
H 1.99 -1.34 1.14
H 2.44 0.31 1.55
H 2.37 -0.19 -0.14
H 0.25 -0.95 2.64
H -0.08 0.80 2.77
H -0.36 -2.46 0.76
H -3.00 -1.31 -0.26
H -1.86 0.75 -0.48
H -2.39 -0.86 -1.93
H 1.58 -1.96 -1.42
H 0.32 -2.22 -2.46

Product (Å), 43.2 kcal/mol from the start
C -1.35 1.56 0.89
C -0.01 1.22 0.31
C 0.25 1.91 -0.99
C 0.89 0.38 0.87
C 2.21 0.04 0.22
C 0.70 -0.25 2.21
F 0.69 -1.65 2.09
Si -1.33 -1.71 -0.85
C -1.97 -1.09 -2.29
N 0.02 -2.71 -0.69
H -1.38 2.63 1.15
H -1.63 0.99 1.77
H -0.03 2.96 -0.92
H -0.37 1.46 -1.77
H 1.29 1.86 -1.30
H 2.58 -0.91 0.61
H 2.96 0.80 0.43
H 2.12 -0.07 -0.85
H 1.53 -0.01 2.87
H -0.23 0.03 2.70
H -1.94 -1.48 0.46
H -2.91 -0.55 -2.26
H -2.12 1.40 0.13
H -1.54 -1.24 -3.27
H 0.51 -2.75 0.19
H 0.54 -3.06 -1.47

Changing bonds at start, saddle and product (Å; atoms numbered as listed): C4-Si8 1.91, 2.25, 3.50; C9-H23 1.09, 1.97, 3.47; C1-H23 3.38, 1.16, 1.09


CC(N)/C=C\F → CC([NH3+])/[C-]=C\F ([1,3] hydrogen shift)

Start (Å)
C 0.27 -1.30 -0.91
C 0.42 -0.17 0.10
N 1.61 0.61 -0.25
C -0.76 0.74 0.05
C -1.64 0.92 1.03
F -1.55 0.27 2.20
H -0.61 -1.90 -0.69
H 0.19 -0.89 -1.91
H 1.15 -1.96 -0.88
H 0.48 -0.60 1.10
H 2.43 0.01 -0.25
H 1.77 1.33 0.44
H -0.91 1.31 -0.86
H -2.50 1.57 0.99

Saddle point (Å), 65.7 kcal/mol above the start
C 0.32 -1.36 -0.47
C 0.37 -0.05 0.28
N 1.43 0.87 -0.35
C -0.80 0.86 0.03
C -1.95 0.68 0.64
F -2.16 -0.35 1.55
H -0.48 -1.96 -0.05
H 0.09 -1.17 -1.52
H 1.26 -1.92 -0.40
H 0.64 -0.20 1.33
H 2.04 0.42 -1.03
H 1.98 1.37 0.34
H 0.51 1.49 -0.70
H -2.86 1.26 0.54

Product (Å), 62.2 kcal/mol from the start
C 0.15 -1.25 -0.61
C 0.31 -0.01 0.23
N 1.47 0.81 -0.38
C -0.82 0.95 0.17
C -1.89 0.63 0.88
F -1.97 -0.53 1.68
H -0.63 -1.86 -0.17
H -0.16 -0.98 -1.62
H 1.07 -1.85 -0.66
H 0.66 -0.26 1.24
H 2.34 0.31 -0.53
H 1.61 1.62 0.22
H 1.07 1.18 -1.25
H -2.82 1.17 0.98

Changing bonds at start, saddle and product (Å; atoms numbered as listed): C4-H13 1.08, 1.62, 2.38; N3-H13 2.69, 1.17, 1.02